Loss of hydrogen bromide: 6 computed examples (gas phase, electronic energies; products apart; closed-shell steps only; ±0.6 kcal/mol)

(barrier, reaction energy; kcal/mol)
CN(C)CC(=S)Br → Br.CN(C)C=C=S: 45.8, 23.9
C=CC[C@H]1COC(=O)[C@@H]1Br → Br.C=CCC1=CC(=O)OC1: 58.9, 11.5
CCC[C@H](Br)C1=C[C@@H](Cl)CC1 → Br.CC/C=C/C1=CC(Cl)CC1: 50.4, 17.3
CN(N)CC(C)(F)Br → Br.C/C(F)=C/N(C)N: 52.2, 20.2
O=C1CC(Br)CO1 → Br.O=C1CC=CO1: 60.9, 18.4
CN(N)CC(C)(F)Br → Br.C=C(F)CN(C)N: 51.5, 22.3